Computed reactions, easiest found (gas phase, no zero-point energy; relative to separate molecules; products apart, ions in contact; closed-shell steps only)

product, barrier, reaction energy (kJ/mol)

Start: C1=C2COC2N1.CN[C@@H]1O[C@@H]1O
CN([C@@H]1O[C@@H]1O)[C@H]1N[C@H]2OC[C@H]21	220 ± 4	-221 ± 4  (addition)

* * *

Start: CC(=[OH+])CCC(C)(O)O
CC(=O)CCC(C)=[OH+].O	40 ± 2	+36 ± 2  (loss of water)

* * *

Start: CBC.CC(=O)OC=N
CB(C)OC=N.CC=O	67 ± 3	-115 ± 3

* * *

Start: CN(C)C.COCC=N
CNC(COC)N(C)C	298 ± 3	-66 ± 3

* * *

Start: CCC([SiH2]C)C(=O)S
CCC([SiH2]C)C(O)=S	139 ± 2	+7 ± 2  ([1,3] hydrogen shift)
CC/C=C(/S)O[SiH2]C	145 ± 2	-17 ± 2  ([1,3] shift of a group)
CCC=C=O.C[SiH2]S	188 ± 2	+73 ± 2
CCC(=C=O)[SiH2]C.S	244 ± 2	+101 ± 2  (loss of hydrogen sulfide)
CC[C@@H](C=O)[Si@@H](C)S	260 ± 2	-65 ± 2
CCC[SiH2]C.O=C=S	290 ± 2	-18 ± 2
CCCC(=O)S[SiH2]C	295 ± 2	-69 ± 2

* * *

Start: NOC(=S)C(N)F
NSC(=O)C(N)F	163 ± 9	-158 ± 2  ([1,3] shift of a group)
F.N=CC(=S)ON	195 ± 2	+55 ± 2  (loss of hydrogen fluoride)
NO[C@@]1(S)N[C@@H]1F	251 ± 2	+126 ± 2

* * *

Start: C=CN(C)C.N=CF
CN(C)[C@@H]1C[C@H](F)N1	142 ± 2	-45 ± 2  ([2+2] cycloaddition)
CN(C)CC/N=C\F	294 ± 2	-57 ± 2  (addition)
C=C(C=N)N(C)C.F	315 ± 2	-26 ± 2

* * *

Start: N.N#CC=N
N#CC(N)N	180 ± 1	-65 ± 1  (addition)
N=CC(=N)N	198 ± 2	-73 ± 2  (addition)
N#CCNN	275 ± 2	+32 ± 2  (addition)